Easiest reactions found, calculated (gas phase, no zero-point energy; reactants and products apart; closed-shell steps only; machine-learned potential)

# C[C@@H](N)[C@@H](C)S.FC1C2=C1ON=C2

| product | reaction energy (kcal/mol) | barrier (kcal/mol) |
|---|---|---|
| C[C@@H](N)[C@@H](C)S[C@@]12C=NO[C@@H]1[C@@H]2F | -60 ± 1 | 28 ± 1 |

* * *

# N#CC1=CCC1N

| product | reaction energy (kcal/mol) | barrier (kcal/mol) |
|---|---|---|
| C=C/C(C#N)=C/N | -18 ± 1 | 23 ± 1 |
| C=C/C(C#N)=C\N | -16 ± 1 | 41 ± 1 |
| N#C/C=C/CC=N | -10 ± 1 | 52 ± 1 |
| N=C=C=CCC=N | 29 ± 1 | 61 ± 1 |
| N#C[C-]1C=CC1[NH3+] | 51 ± 1 | 63 ± 1 |
| N#C[C@@]12CC[C@@H]1N2 | 12 ± 1 | 82 ± 1 |
| C/C=C(/C#N)C=N | -13 ± 1 | 89 ± 1 |

* * *

# ClC1=C(Br)NCC1

| product | reaction energy (kcal/mol) | barrier (kcal/mol) |
|---|---|---|
| ClC1C[CH-][NH+]=C1Br | 25 ± 1 | 62 ± 1 |
| ClC1=CCN=C1Br.[H][H] | 24 ± 1 | 68 ± 1 |
| C=[NH+][C-](Br)C(=C)Cl | 35 ± 1 | 71 ± 2 |
| ClC1(Br)C=NCC1 | -6 ± 1 | 77 ± 2 |

* * *

# C[C@@H](O)[C@H]1CN1

| product | reaction energy (kcal/mol) | barrier (kcal/mol) |
|---|---|---|
| C/N=C/C(C)O | -12 ± 1 | 70 ± 1 |
| C1CN1.CC=O | 19 ± 1 | 82 ± 1 |

* * *

# CC(=O)ONCCc1ccccc1

| product | reaction energy (kcal/mol) | barrier (kcal/mol) |
|---|---|---|
| CC(=O)O.N=CCc1ccccc1 | -23 ± 1 | 43 ± 1 |
| C=Cc1ccccc1.CC(=O)ON | 19 ± 1 | 76 ± 1 |

* * *

# C#CC1C=CC1(C)C

| product | reaction energy (kcal/mol) | barrier (kcal/mol) |
|---|---|---|
| C#C/C=C/C=C(C)C | -15 ± 1 | 31 ± 1 |

* * *

# CC1(CO)N/C1=C(/Cl)CCl

| product | reaction energy (kcal/mol) | barrier (kcal/mol) |
|---|---|---|
| C[C@@]12CO[C@](Cl)(CCl)[C-]1[NH2+]2 | 20 ± 1 | 49 ± 1 |
| C/C(CO)=C(N)\C(Cl)=C\Cl | -17 ± 1 | 50 ± 2 |
| C=O.CC1N/C1=C(/Cl)CCl | 24 ± 1 | 82 ± 1 |

* * *

# CC[C@@H]1CC[C@H](C)C1(C)C

| product | reaction energy (kcal/mol) | barrier (kcal/mol) |
|---|---|---|
| C=C(C)C(C)(C)C(C)CC | 18 ± 1 | 102 ± 2 |

* * *

# C[C@@H]1NC[C@@H]([C@H](C)N)N1

| product | reaction energy (kcal/mol) | barrier (kcal/mol) |
|---|---|---|
| C/C=N/[C@@H](CN)[C@H](C)N | 8 ± 1 | 61 ± 1 |
| C/C=N\[C@@H](CN)[C@H](C)N | 10 ± 1 | 62 ± 1 |
| C/C=N/C[C@H](N)[C@H](C)N | 7 ± 1 | 66 ± 1 |
| C=CNC[C@H](N)[C@H](C)N | 10 ± 1 | 72 ± 1 |
| C=C[C@@H]1CN[C@@H](C)N1.N | 19 ± 1 | 76 ± 1 |
| C.C[C@H](N)[C@@H]1CNC=N1 | 6 ± 1 | 82 ± 1 |
| C[C@@H]1NC[C@@H](CCN)N1 | 5 ± 1 | 116 ± 1 |

* * *

# C=CC1=CC(C)=CC1O

| product | reaction energy (kcal/mol) | barrier (kcal/mol) |
|---|---|---|
| C=CC1C=C(C)C=C1O | 0 ± 1 | 33 ± 1 |
| C/C=C1/C=C(C)[C@@H]2O[C@H]12 | 12 ± 1 | 50 ± 1 |
| C=CC1(O)C=CC(C)=C1 | 5 ± 1 | 50 ± 1 |
| C=C[C@@]12C=C(C)C[C@@H]1O2 | 14 ± 1 | 67 ± 1 |
| C=C/C=C/C(C)=C\C=O | 4 ± 1 | 82 ± 1 |

* * *

# C#CC(=C=CO)[SiH2]F

| product | reaction energy (kcal/mol) | barrier (kcal/mol) |
|---|---|---|
| C=C1C(C=O)=C1[SiH2]F | -2 ± 1 | 43 ± 1 |
| C#C/C(=C\C=O)[SiH2]F | -24 ± 1 | 48 ± 1 |
| C#C/C(=C/C=O)[SiH2]F | -23 ± 1 | 49 ± 1 |
| C=C=C(C#CO)[SiH2]F | 4 ± 1 | 68 ± 1 |

* * *

# CC1(C)C=N1

| product | reaction energy (kcal/mol) | barrier (kcal/mol) |
|---|---|---|
| [C-]#[N+]C(C)C | -21 ± 1 | 41 ± 1 |